Calculated reaction energies (electronic energies, gas phase; relative to separate molecules; closed-shell steps only; from a machine-learned potential, ±0.8 kcal/mol)

reactant: C1SN1[CH:4]=[O:3].S=[C:1]=N[CH:2]1CO1
product: S=[C:1](/N=[C:2]1\CO1)[CH:4](N1CS1)[OH:3]
bonds: broken C2–H5; formed C1–C4, H5–O3
reaction energy: 3.9 kcal/mol

reactant: C1SN1[CH:5]=[O:4].S=[C:1]=N[CH:2]1O[CH2:3]1
product: S=[C:1]1N=[CH:2]O[CH2:3][O:4][CH:5]1N1CS1
bonds: broken C2–C3; formed C1–C5, C3–O4
reaction energy: -17.2 kcal/mol